Calculated reactions (electronic energies, gas phase; relative to separate molecules; closed-shell steps only; machine-learned potential, ±0.6 kcal/mol)

Reactions of CC1=CC(O)NCN1
1. C/C(=C/C=O)NCN; barrier 42.6 kcal/mol
2. CC1=CC=NCN1.O; barrier 44.6 kcal/mol
3. C=N.CC(=N)/C=C/O; barrier 47.4 kcal/mol
4. CC1=[NH+]CNC([O-])C1; barrier 56.0 kcal/mol
5. CC1=CC(O)[NH2+]C[N-]1; barrier 57.6 kcal/mol
6. C=NC(O)CC(C)=N; barrier 59.5 kcal/mol
7. C=NC(O)/C=C(/C)N; barrier 67.6 kcal/mol

* * *

Reactions of CC(C)COCCCO
1. C=CCOCC(C)C.O; barrier 73.1 kcal/mol
2. C=O.CCOCC(C)C; barrier 93.0 kcal/mol

* * *

Reactions of CC1(ON=S)CCC1
1. CC1(SN=O)CCC1; barrier 40.5 kcal/mol
2. CC1=CCC1.O=NS; barrier 46.2 kcal/mol
3. C=C1CCC1.O=NS; barrier 47.7 kcal/mol
4. C=C1CCC1.ON=S; barrier 55.0 kcal/mol

* * *

Reactions of OCOCc1ccccc1
1. C=O.OCc1ccccc1; barrier 49.5 kcal/mol
2. C=C1C=CC=CC1.O=CO; barrier 58.8 kcal/mol
3. C1=CCC2(C=C1)COCO2; barrier 72.8 kcal/mol
4. C1=C[C@H]2COCO[C@@H]2C=C1; barrier 84.0 kcal/mol

* * *

Reactions of CC#CC1(CC)OCO1
1. C=O.CC#CC(=O)CC; barrier 39.1 kcal/mol
2. C=C.CC=C=C1OCO1; barrier 61.7 kcal/mol

* * *

Reactions of B.C#CCOC
1. BCOCC#C.[H][H]; barrier 18.6 kcal/mol